Computed reactions and their energies (gas phase, no zero-point energy; closed-shell steps only; ±1.7 kJ/mol)

From C#CC/C=C(\C=C)C1CC1

| product | reaction energy (kJ/mol) | kind |
|---|---|---|
| C#C/C=C/C(=C\C)C1CC1 | -25 | [1,5] hydrogen shift |
| C=C=C(C1CC1)C1CC1=C | 70 |  |

---

From OC/C=C(/c1ccccc1)C1CC1

| product | reaction energy (kJ/mol) | kind |
|---|---|---|
| CC/C=C(\C=C/O)c1ccccc1 | -67 |  |